Loss of ethane, calculated reaction energy (gas phase, no zero-point energy; products apart; closed-shell steps only; ±0.03 eV)

reaction energy in eV
C/C=N\[Si](C)(C=O)CC>>C=C/N=[Si](\C)C=O.CC  +1.98
C/C=N\[Si](C)(C=O)CC>>C/C=N\[Si](C)=C=O.CC  +1.55
CCO[SiH2]SC>>CC.CS[SiH]=O  +0.79
CCC(C)(O)/C(C)=C(\C)CS>>CC.CC(=O)/C(C)=C(\C)CS  +0.23
C=CC(C=C)(CC)NC>>C=CC(C=C)=NC.CC  +0.52
C#CC(F)(CC)NC>>C#C/C(F)=N\C.CC  +0.81